Computed activation energies (gas phase, no zero-point energy; relative to separate molecules; ±1.8 kJ/mol)

Reactions of Br.c1ccoc1

| product | barrier (kJ/mol) |
|---|---|
| BrC1C=CCO1 | 97 |
| BrC1C=COC1 | 118 |
| BrC1CC=CO1 | 134 |
| O/C=C\C=C/Br | 266 |